Addition: 10 computed examples (gas phase, electronic energies; relative to separate molecules; ±0.8 kcal/mol)

(reaction energy; kcal/mol)
- C=C(F)c1nc(=S)oo1.O=C=C(F)F → C=C(F)c1ooc(=S)[n+]1C([O-])=C(F)F: +2.4
- BCOC#CS.S=C1CSNO1 → BCOC(=C=S)SC1CSNO1: -31.9
- CC/C(S)=C/S.F/C=C1\OC1F → CC[C@@](S)(C=S)[C@@H](F)[C@@H]1O[C@@H]1F: -35.6
- C#COC1CO1.C=NC1NC1=C → C=N[C@@H]1N=C1C/C=C/O[C@@H]1CO1: -56.2
- CC(S)Br.N=C=NO → CC(Br)S/C(N)=N\O: -33.7
- CC(=S)N1ON1C.FC1=NCC1Br → CC(SN1CC(Br)=C1F)N1ON1C: +3.3
- NC(=O)n1cnc(=O)s1.NC1=COCO1 → N=C1OCOC1N1CN(C(N)=O)SC1=O: -23.3
- C/N=C(/N)Br.C=C(N)CO → C=N[C@@](N)(Br)[C@](C)(N)CO: -12.5
- C=C(C#N)CP.NCCSC=S → C=C(C#N)CPSCSCCN: -27.2
- NC1C/C1=C\Cl.O=C1[C@@H]2C(=S)[C@H]12 → NC1=C([C@@H](Cl)[C@@]2(O)[C@@H]3C(=S)[C@@H]32)C1: -10.8